Computed reactions, easiest found (gas phase, no zero-point energy; products apart; closed-shell steps only; machine-learned potential, ±2 kJ/mol)

CP(O)C1(C)CO1

| product | reaction energy (kJ/mol) | barrier (kJ/mol) |
|---|---|---|
| C=C(CO)P(C)O | -31 | 251 |
| C.CC1(P=O)CO1 | 90 | 299 |
| CC1CO1.CP=O | 103 | 309 |

CC1=CN[C@@H](F)[C@@H]1Cl

| product | reaction energy (kJ/mol) | barrier (kJ/mol) |
|---|---|---|
| CC1=C[C@H](F)N[C@H]1Cl | -3 | 131 |
| Cc1c[nH]cc1Cl.F | -13 | 181 |
| CC1=CN=CC1Cl.F | 61 | 196 |
| CC1=CN[C@H](Cl)[C@H]1F | 14 | 197 |